Loss of hydrogen cyanide, calculated barrier and reaction energy (electronic energies, gas phase; products apart; closed-shell steps only; machine-learned potential)

barrier, reaction energy in kJ/mol
C=NOC(=O)N(C)C=N | C#N.CN(C=N)C(=O)O | 133 ± 3 | -143 ± 3
C=NOC(=O)N(C)C=N | C#N.C=NO/C(O)=N\C | 178 ± 3 | 144 ± 3
C=CC(=O)C(=C)C=N | C#N.C=C=C(O)C=C | 199 ± 2 | 140 ± 2
C=NC(/N=C/NSC)SS | C#N.CSNC/N=C/SS | 209 ± 3 | 55 ± 3
C=NC(=C=O)CC(C)F | C#N.CC(F)CC#CO | 253 ± 3 | 124 ± 3
CC[C@@H](OC=N)[C@H](S)Cl | C#N.CC[C@@H](O)[C@H](S)Cl | 286 ± 3 | 55 ± 3
N#CCc1cccnc1O | C#N.C=C1C=CC=NC1=O | 287 ± 3 | 202 ± 3
C=NOC(=O)N(C)C=N | C#N.C=NOC(=O)NC | 327 ± 3 | 54 ± 3
C=C=C(CC)C(OC)SC#N | C#N.C=C=C(CC)C(=S)OC | 338 ± 9 | 22 ± 3
CC(C=N)C(C)(C)Cl | C#N.CCC(C)(C)Cl | 423 ± 3 | 34 ± 2